Calculated relative energies of isomers, kcal/mol (gas phase, electronic energies; best shapes found)

isomer,energy
C=NC(F)OC=N,0.0
CN1N=COC1F,0.9 ± 0.5
C[N+]1=COC(F)[N-]1,21.8 ± 0.5
[C-]#[N+]N(C)C(O)F,30.8 ± 0.5
CN1N[C]OC1F,33.9 ± 0.5
C[N+]1=C(F)OC[N-]1,46.0 ± 0.5

---

isomer,energy
CO[C@H](Br)C1=CCS[C@H]1Cl,0.0
C=C[C@]1(Cl)CSCO[C@@H]1Br,3.2 ± 0.7
C=C[C@]1(Cl)[C@@H](S)CO[C@@H]1Br,3.6 ± 0.7
C=C[C@](Cl)(C=S)[C@@H](Br)OC,23.8 ± 0.7
C=C[C@H](OC)[C@@](Cl)(Br)C=S,29.7 ± 0.7
C=CC(Cl)(C[S-])/C(Br)=[O+]/C,71.6 ± 2.1

---

isomer,energy
CS(=O)(=O)CC(O)(C#N)C(F)F,0.0
C=S1(=O)CC(O)(C(F)F)C(=N)O1,42.9 ± 0.9
CS(=O)(O)=CC(O)(C#N)C(F)F,45.0 ± 0.8
C=S(=O)(O)CC(O)(C#N)C(F)F,48.5 ± 0.8

---

isomer,energy
CC(=O)/C=C/C1CCC1,0.0
C=C(O)/C=C/C1CCC1,10.5 ± 0.4
CC(=O)C[C@H]1[C@H]2CC[C@H]21,12.8 ± 0.4
CC(O)=C=CC1CCC1,26.6 ± 0.4

---

isomer,energy
C=C(N)CCC[SiH3],0.0
C/C(N)=C\CC[SiH3],0.7 ± 0.5
C[C@]1(N)C[C@@H]1C[SiH3],9.9 ± 0.5
C[C@H](N)C[C@@H]1C[SiH2]1,14.5 ± 0.5
C[C@]1([NH3+])[CH-][C@@H]1C[SiH3],81.8 ± 0.5

---

isomer,energy
COC/C=C\C(=O)COC(C)=O,0.0
CO/C=C/C=C(\O)COC(C)=O,1.0 ± 0.5
COC/C=C\C(O)=C\OC(C)=O,8.8 ± 0.5
C=C1OCC(=O)CC(COC)O1,18.9 ± 0.5
C=C(O)OCC(=O)/C=C\COC,28.8 ± 0.5